Retro-[2+2] cycloaddition, calculated barrier (gas phase, electronic energies; closed-shell steps only)

(barrier; kJ/mol)
C=C=C1CC(C)(S)O1 | C=C(C)S.C=C=C=O | 185 ± 9
CCCN1CNC1 | C=N.C=NCCC | 197 ± 9
OC1=N[C@@]2(F)NC[C@@H]12 | FC1=CCN1.N#CO | 207 ± 2
C[C@@]12CC=C[C@H](F)[C@@H]1CO2 | C=O.CC1=CC(F)C=CC1 | 259 ± 3
CNCN1[C@@H](Cl)C[C@]1(C)O | C=CCl.CNC/N=C(/C)O | 277 ± 9
CC[C@@H](C)[C@H]1C[C@](C)(O)C1 | C=C(C)O.C=CC(C)CC | 296 ± 9